Isomers, calculated energies in kcal/mol (electronic energies, gas phase; best shapes found; from a machine-learned potential)

C=C(C)CCSB(N)O  0.0
C[C@H]1SB(N)C[C@@]1(C)O  10.7 ± 0.6
CC1(O)CCSB(N)C1  10.9 ± 0.6
CCSB(N)CC(C)=O  16.9 ± 0.6
CB(N)SCCC(C)=O  18.6 ± 0.6
C=CC(C)(O)CB(N)S  29.3 ± 0.6
CC(O)(CBN)CC=S  54.0 ± 0.6

C=C1CC(O)(Cl)C(=O)N1C  0.0
C=C1COC(Cl)C(=O)N1C  15.9 ± 0.7
C=C(C)N(C)C(=O)C(=O)Cl  16.7 ± 0.7
C/N=C(\C)COC(Cl)=C=O  65.7 ± 0.7
C=C(C)/N=C1/OC1(Cl)OC  68.7 ± 0.7
C=C(C)[N+](=C)/C([O-])=C(\O)Cl  71.9 ± 2.1

CN1N=C[C@](C)(Br)[C@@H]1N  0.0
CN/N=C/C(C)(Br)C=N  17.3 ± 0.6
C/N=N/CC(C)(Br)C=N  18.2 ± 0.6
C=NNCC(C)(Br)C=N  19.6 ± 0.6
C/N=N/[C@H](Br)[C@H](C)C=N  20.0 ± 0.6
CN1N=CC(C)(Br)CN1  21.6 ± 0.6
C[N-]NCC(C)(Br)C#[NH+]  76.3 ± 2.1

CC(=O)N(N)[Si](C)(C)C  0.0
CC1OC[Si](C)(C)N1N  31.1 ± 0.6
CCOC[Si](C)(C)N=N  51.2 ± 0.6
C/C=N/[Si](C)(C)CON  53.2 ± 0.6
CC(N=N)OC[SiH](C)C  60.6 ± 0.6